Calculated reaction path (gas phase, no zero-point energy; ±0.8 kcal/mol)

N=N[C@]1(N)OC2=CC[C@@]1(Br)O2 → N=N[C@]1(N)[C@@H]2C[C@@]1(Br)OC2=O ([1,3] shift of a group)

Start (Å)
N 2.1 0.4 1.5
N 1.0 0.6 1.0
C 0.7 -0.3 -0.1
N 1.5 -1.4 -0.2
O 0.9 0.6 -1.3
C -0.5 0.8 -1.5
C -1.1 1.6 -0.6
C -1.8 0.6 0.3
C -0.9 -0.6 -0.2
Br -1.3 -2.3 0.5
O -1.1 -0.5 -1.6
H 2.3 1.1 2.3
H 2.5 -1.2 -0.0
H 1.4 -2.0 -1.0
H -0.8 2.5 -0.3
H -1.6 0.9 1.3
H -2.8 0.3 0.1

Saddle point (Å), 6.3 kcal/mol above the start
N 2.2 0.6 1.3
N 1.1 0.7 0.8
C 0.7 -0.4 0.1
N 1.5 -1.4 -0.1
O 0.7 0.7 -1.6
C -0.6 0.7 -1.5
C -1.4 1.4 -0.7
C -1.8 0.4 0.4
C -0.9 -0.7 -0.1
Br -1.3 -2.5 0.7
O -1.1 -0.7 -1.4
H 2.4 1.5 1.7
H 2.5 -1.3 0.1
H 1.2 -2.3 -0.5
H -1.1 2.4 -0.4
H -1.7 0.8 1.4
H -2.9 0.0 0.3

Product (Å), -66.3 kcal/mol from the start
N 1.7 0.3 2.1
N 0.5 0.3 1.7
C 0.4 -0.2 0.3
N 1.6 -0.8 -0.2
O -0.3 0.5 -3.0
C -0.5 0.2 -1.8
C -0.4 1.0 -0.5
C -1.7 0.4 0.2
C -0.9 -0.9 0.0
Br -1.4 -2.5 0.9
O -0.9 -1.1 -1.4
H 1.7 0.6 3.1
H 2.4 -0.4 0.2
H 1.6 -1.0 -1.2
H -0.0 2.0 -0.6
H -1.7 0.8 1.2
H -2.6 0.5 -0.4

Bond lengths, start to saddle to product (Å; atoms in order): C3-O5 1.50, 2.03, 3.39; C3-C7 2.70, 2.84, 1.60